Calculated barriers (gas phase, electronic energies; relative to separate molecules; closed-shell steps only; machine-learned potential)

Start: CN/C(CN)=N/C#CN
→ C=C(N=C=C(N)N)NC: barrier 2.71 ± 0.03 eV
→ CNC1(N=C=CN)CN1: barrier 2.72 ± 0.09 eV
→ CN/C(CN)=N/C=C=N: barrier 3.26 ± 0.03 eV
Start: CCOC(C)CP
→ C/C=C\P.CCO: barrier 2.86 ± 0.02 eV
→ C=C.CC(O)CP: barrier 3.06 ± 0.02 eV
→ C=P.CCOCC: barrier 3.51 ± 0.09 eV
Start: CC1=CCNOC1(C)C
→ CC1=CC[NH+]([O-])C1(C)C: barrier 2.66 ± 0.09 eV
→ CC(C)=C(C)CCN=O: barrier 2.69 ± 0.03 eV
→ C/C(=C/C=N)C(C)(C)O: barrier 2.99 ± 0.03 eV
→ CCC(=O)/C(C)=C\CN: barrier 3.40 ± 0.09 eV
→ C.CC1=C(C)ONC=C1: barrier 3.59 ± 0.03 eV
→ CC1=C[CH-][O+](N)C1(C)C: barrier 4.30 ± 0.09 eV
Start: CCOC1(C)C=C(O)S1
→ CCO/C(C)=C/C(O)=S: barrier 0.67 ± 0.03 eV
→ CC1=CC(O)S1.CC=O: barrier 2.41 ± 0.03 eV
→ CCOC(C)(S)C=C=O: barrier 2.88 ± 0.03 eV
→ C=C.CC1(O)C=C(O)S1: barrier 2.99 ± 0.03 eV
Start: CC(CCS)NO
→ CC(=N)CCS.O: barrier 2.65 ± 0.02 eV
→ C=CC(C)NO.S: barrier 3.28 ± 0.02 eV
→ C=CCCS.NO: barrier 3.40 ± 0.02 eV
→ CC(O)NCCS: barrier 3.66 ± 0.02 eV
→ C=S.CC(C)NO: barrier 4.03 ± 0.09 eV
Start: CCC([SiH3])S.OC1(O)CNO1
→ CCC([SiH3])S.O=C(O)CNO: barrier 1.33 ± 0.03 eV